[R]C=CC#N with methylborane (addition): calculated barriers against R (gas phase, electronic energies; relative to separate molecules; lowest routes found; ±0.6 kcal/mol)

R = methylthio: BC.CS/C=C/C#N → CBC(CC#N)SC

| R | barrier relative to R = H (kcal/mol) | reaction energy (kcal/mol) |
|---|---|---|
| methylthio | 4.1 | -28.6 |
| chloro | 4.7 | -36.9 |
| trifluoromethyl | 0.5 | -37.6 |
| H | 0.0 | -35.5 |
| nitro | 1.0 | -39.6 |
(R = H: 0.2 kcal/mol)